Lowest calculated barriers found (gas phase, electronic energies; reactants and products apart)

{
  "reactant": "CSC(=O)CF.O=CO",
  "reactions_kcal_mol": [
    {
      "product": "CSC(O)(CF)OC=O",
      "barrier": 17.0,
      "reaction_energy": 2.4,
      "error": 0.6,
      "type": "addition"
    },
    {
      "product": "CSC(O)OC(=O)CF",
      "barrier": 38.5,
      "reaction_energy": 1.2,
      "error": 0.7
    },
    {
      "product": "CS.O=COC(=O)CF",
      "barrier": 44.1,
      "reaction_energy": 13.3,
      "error": 0.7
    },
    {
      "product": "CS/C(=C\\F)OC(O)O",
      "barrier": 44.9,
      "reaction_energy": 21.9,
      "error": 0.7,
      "type": "addition"
    }
  ]
}

{
  "reactant": "CC(=O)OOCc1ccncc1",
  "reactions_kcal_mol": [
    {
      "product": "CC(=O)O.O=Cc1ccncc1",
      "barrier": 33.9,
      "reaction_energy": -57.0,
      "error": 0.8,
      "type": "loss of acetic acid"
    },
    {
      "product": "CC(=O)OCOc1ccncc1",
      "barrier": 56.1,
      "reaction_energy": -57.2,
      "error": 2.2
    }
  ]
}

{
  "reactant": "C=CC.Cl[C@]1(Br)[C@H]2CN21",
  "reactions_kcal_mol": [
    {
      "product": "C[C@H]1C[C@@](Cl)(Br)[C@H]2CN12",
      "barrier": 49.9,
      "reaction_energy": -58.2,
      "error": 2.1
    }
  ]
}

{
  "reactant": "CC(=O)OOCCC#N",
  "reactions_kcal_mol": [
    {
      "product": "CC(=O)O.N#CCC=O",
      "barrier": 34.9,
      "reaction_energy": -52.4,
      "error": 0.6,
      "type": "loss of acetic acid"
    },
    {
      "product": "CC1(O)N=C=CCOO1",
      "barrier": 74.5,
      "reaction_energy": 45.7,
      "error": 0.6
    },
    {
      "product": "C=C(O)OOCCC#N",
      "barrier": 76.2,
      "reaction_energy": 25.4,
      "error": 0.6,
      "type": "[1,3] hydrogen shift"
    }
  ]
}

{
  "reactant": "Br.CSC(=O)CP(C)C",
  "reactions_kcal_mol": [
    {
      "product": "CP(C)CC(=O)Br.CS",
      "barrier": 22.3,
      "reaction_energy": 6.1,
      "error": 0.6
    }
  ]
}

{
  "reactant": "C=CN(C)C.CSC(C)=O",
  "reactions_kcal_mol": [
    {
      "product": "CCC(SC(C)=O)N(C)C",
      "barrier": 45.7,
      "reaction_energy": -19.0,
      "error": 0.7
    },
    {
      "product": "C=CN(C)CC(C)=O.CS",
      "barrier": 70.0,
      "reaction_energy": 7.8,
      "error": 0.7
    },
    {
      "product": "CC(=O)SCCCN(C)C",
      "barrier": 92.0,
      "reaction_energy": -19.5,
      "error": 0.8,
      "type": "addition"
    }
  ]
}